Loss of acetic acid, calculated barrier (electronic energies, gas phase; closed-shell steps only; from a machine-learned potential)

(barrier; kJ/mol)
CC(=O)O[C@H](O)[C@@H](C)O → CC(=O)O.CC(O)C=O: 92 ± 2
CC(=O)O[C@H](O)[C@H](O)CC(F)(F)F → CC(=O)O.O=CC(O)CC(F)(F)F: 102 ± 4
CC(=O)O[C@H](O)[C@@H](O)CCC(=O)O → CC(=O)O.O=CC(O)CCC(=O)O: 215 ± 2
CC(=O)OC[C@H](O)[C@@H](O)C(N)=O → C=C(O)C(O)C(N)=O.CC(=O)O: 255 ± 4
CS[C@H](O)[C@@H](O)CC(=O)O → CC(=O)O.CSC(O)C=O: 386 ± 3
O=C(O)C[C@H](O)[C@@H](O)CB(O)O → CC(=O)O.O=CC(O)CB(O)O: 389 ± 4